Computed activation energies (electronic energies, gas phase; relative to separate molecules; closed-shell steps only; from a machine-learned potential, ±4 kJ/mol)

Reactions of C/C=C(/F)C=O.ClCCSOBr

| product | barrier (kJ/mol) |
|---|---|
| C[C@@H](/C(F)=C\O)[C@H](Cl)CSOBr | 253 |
| C[C@@H](/C(F)=C\O)[C@@H](Cl)CSOBr | 268 |